Isomers, calculated energies in kcal/mol (electronic energies, gas phase; best shapes found; from a machine-learned potential)

C=C/C=C/C(C=O)CC  0.0
CCC1=CO[C@@H]2C[C@H]1C2  5.4 ± 0.4
CC[C@@H]1CO[C@@H]2C=C[C@H]12  10.2 ± 0.4
CC[C@H](C=O)[C@@H]1C=CC1  11.7 ± 0.4

---

N#CCCC=N  0.0
CC(C#N)C=N  2.1 ± 0.4
N#C/C=C/CN  6.1 ± 0.4
N#C[C@H]1C[C@@H]1N  11.2 ± 0.4
N=C=CCC=N  28.0 ± 0.4
N#C[C-]1CC1[NH3+]  70.3 ± 0.4
N#C[C@H]1[CH-][C@@H]1[NH3+]  80.2 ± 0.4

---

C=C1[C@@H](C#N)C[C@H]1C  0.0
C=C1N[C][C@H]2C[C@@]12C  32.5 ± 0.6
C=C1N=C=CCC1C  34.4 ± 0.6
C[C@H]1C=CC2=N[C@]21C  41.1 ± 0.6
C[C@H]1C=CC2=N[C@@]21C  41.7 ± 0.6
CC1=NC#CCC1C  55.9 ± 0.6
C[C@H]1C[C@@H]2[C]N=C1C2  69.1 ± 0.6

---

C/N=C(/O)C=O  0.0
OC1=COCN1  11.8 ± 0.5
C=N/C(O)=C\O  16.9 ± 0.5
C=[NH+]/C([O-])=C\O  30.7 ± 0.5
[CH]/N=C(/O)CO  46.8 ± 0.5

---

C=C1CC[C@H](SSC)[C@@]1(N)F  0.0
C=C1CCS[C@H](SC)[C@@]1(N)F  5.0 ± 0.8
C=CCCSC(SC)C(=N)F  21.7 ± 0.8
C=C1CCS[C-](SC)C1([NH3+])F  57.1 ± 0.8

---

O[C@H]1C[C@H](S)CN1C=S  0.0
O=CCC(S)CNC=S  9.9 ± 0.6
O=CCC(S)C/N=C\S  21.6 ± 0.6